Easiest reactions found, calculated (gas phase, no zero-point energy; from a machine-learned potential, ±0.7 kcal/mol)

**C=C(C)C1(C)N=CNC1=O**
- C=C(C)C1(C)N=CN=C1O: activation energy 54.5 kcal/mol, ΔE 12.7 kcal/mol  ([1,3] hydrogen shift)
- C=C(C)/C(C)=N\C=N/C=O: activation energy 94.8 kcal/mol, ΔE 29.0 kcal/mol